Loss of hydrogen, calculated (gas phase, electronic energies; products apart, ions in contact; closed-shell steps only; ±0.4 kcal/mol)

reaction energy, barrier in kcal/mol
- [OH+]=CCCCl → [H][H].[OH+]=C/C=C\Cl: 30.4, 72.1
- [OH+]=CCC(F)F → [H][H].[OH+]=C=CC(F)F: 64.9, 78.3
- CC(C)OCC=O → CC1CC(=O)CO1.[H][H]: 11.8, 86.6
- CC(C)CC=[OH+] → CC1CC(=[OH+])C1.[H][H]: 29.3, 65.1
- O=C[SiH2]Cl → O=C=[SiH]Cl.[H][H]: 35.4, 70.0
- [OH+]=CCC(F)F → [H][H].[O+]#CCC(F)F: 26.2, 86.8